Isomers by computed energy, kJ/mol (gas phase, electronic energies; best shapes found)

CC(=O)CC(=O)OC(C)C < C/C(O)=C\C(=O)OC(C)C < C=C(O)CC(=O)OC(C)C < CC(=O)/C=C(\O)OC(C)C < CC(=O)/C=C(/O)OC(C)C < C=C1CC(O)(OC(C)C)O1
0, 21 ± 2, 36 ± 2, 80 ± 2, 87 ± 2, 151 ± 2

---

CC(CCO)OC(=O)Cc1cccs1 < CC(CCO)OC(=O)/C=C1/C=CCS1 < CC(CCO)O/C(O)=C/c1cccs1 < C[C@H](CCO)O[C@@H]1C=C2SC=C[C@H]2O1 < CC(CCO)OC(=O)Cc1cc[c-][sH+]1
0, 38 ± 4, 83 ± 4, 189 ± 4, 334 ± 4

---

CCNC(=S)CO < NCCC(=S)CO < OCC1(S)CCN1 < OCC1([S-])CC[NH2+]1
0, 62 ± 2, 94 ± 2, 142 ± 2

---

CC(CS)N/C=N\N < CC1CSN(N)CN1 < CC(CS)NCN=N
0, 24 ± 2, 61 ± 2

---

C/C(=C\Cl)SS < CC(=S)C(S)Cl < C/C(S)=C(/S)Cl < C[C@]1(S)S[C@H]1Cl
0, 19 ± 2, 21 ± 2, 24 ± 2

---

N=CC1(N)OCOC1=S < N=CC(=N)C(=S)OCO < N=C[C@]12N[C@@]1(S)OCO2
0, 39 ± 3, 114 ± 3

---

C[C@]1(Cl)[C@@H](F)C[Si@H]1N < C=C(Cl)C(F)C[SiH2]N < C=C(F)C(Cl)C[SiH2]N
0, 39 ± 2, 40 ± 2

---

CC(CC=O)OC(=O)CC(=O)O < CC(CC=O)OC(=O)C=C(O)O < CC(CC=O)O/C(O)=C/C(=O)O < C[C@H]1C=CO[C@@](O)(CC(=O)O)O1
0, 28 ± 2, 32 ± 2, 42 ± 2

---

O=C(CNS)/C(Br)=C/S < O/C(CNS)=C(/Br)C=S < O/C(CNS)=C(\Br)C=S < [O-]C1=C(Br)C(S)[NH+](S)C1
0, 8 ± 3, 19 ± 3, 139 ± 3

---

CC(C)OC(=O)CC(N)=O < CC(C)O/C(O)=C/C(N)=O < CC(C)OC(=O)/C=C(\N)O < CC(C)OC(=O)CC(=N)O < CC(C)OC1(O)CC(=O)N1
0, 45 ± 3, 50 ± 3, 54 ± 3, 131 ± 3